Calculated reaction energies (gas phase, electronic energies; products apart; closed-shell steps only; from a machine-learned potential, ±0.03 eV)

{"reactant": "BC1CCN(CCO)BC1=C", "reactions_ev": [{"product": "BC1CCN(C=C)BC1=C.O", "reaction_energy": 0.44, "type": "loss of water"}, {"product": "BC1CCN(C)BC1=C.C=O", "reaction_energy": 0.92, "type": "loss of formaldehyde"}]}